Calculated relative energies of isomers, kcal/mol (gas phase, electronic energies; best shapes found; ±0.7 kcal/mol)

O=C[C@]1(C(=S)Cl)OC[C@H]1S < O=C/C(O/C=C/S)=C(/S)Cl < O/C=C(/OCC=S)C(=S)Cl < O=C/C(OCC=S)=C(\S)Cl < O=C/C(OCC=S)=C(/S)Cl < O=C[C@]12OC[C@H]1S[C@@]2(S)Cl < COC(C=O)(C=S)C(=S)Cl < O=C/C(OCC=[SH+])=C(\[S-])Cl
0.0, 1.0, 1.1, 3.0, 4.0, 4.8, 7.0, 29.5

---

CC(C)/N=C(\C=S)P(N)C=N < CC(C)N=C=CSN/C=P\N < CC(C)N1C2=CSNC1P2N
0.0, 14.1, 31.9

---

C=C(N)BNCCN=N < CC(=[NH2+])[BH2-]/N=C/CN=N < C=C(N)[BH2-]/[NH+]=C/CN=N
0.0, 28.2, 32.6

---

C=N/C(F)=N\C=O < C/C(N=C=O)=N/F < F/N=C1/COC=N1 < O=C/N=C1\CN1F < O/C=N\C1=CN1F
0.0, 15.0, 33.6, 74.5, 86.6

---

C/C=[N+]([BH2-]O)/C=C(/C)[SiH3] < C=C[BH2-]/[N+](O)=C/C(C)[SiH3] < C/C([SiH3])=C/[N+]1(O)[BH2-]C1C
0.0, 50.8, 64.2

---

CCOC#COCCl < C/C=[O+]\[C-]=C\OCCl < C=[O+]/[C-]=C(\C)OCCl
0.0, 23.4, 29.0